Computed reactant, transition state and product (gas phase, electronic energies; ±0.8 kcal/mol)

CC1(C)COC2=C(C1)ON2 → CC1(C)COC(=N)C(=O)C1 (ring opening)

Reactant (Å):
C -1.23 -0.24 1.27
C -0.36 -0.64 0.09
C -0.67 -2.07 -0.32
C 1.13 -0.60 0.51
O 1.59 0.69 0.99
C 1.13 1.59 0.11
N 1.68 2.79 -0.46
O 0.54 2.71 -1.43
C 0.18 1.50 -0.80
C -0.63 0.31 -1.12
H -2.29 -0.34 1.01
H -1.04 -0.89 2.13
H -1.04 0.79 1.58
H -1.69 -2.14 -0.69
H -0.57 -2.75 0.53
H -0.00 -2.41 -1.12
H 1.30 -1.29 1.33
H 1.76 -0.87 -0.34
H 1.48 3.62 0.09
H -0.31 -0.16 -2.05
H -1.70 0.50 -1.19

Transition state (Å), 13 kcal/mol above it:
C -0.68 -2.06 0.15
C -0.01 -0.69 0.05
C 1.45 -0.79 0.46
C -0.10 -0.26 -1.43
O 0.56 1.00 -1.72
C 0.17 1.86 -0.77
N 0.22 3.27 -0.81
O -0.78 2.91 0.75
C -0.49 1.64 0.36
C -0.75 0.32 0.97
H -0.69 -2.39 1.19
H -0.14 -2.80 -0.43
H -1.71 -2.02 -0.20
H 1.53 -1.19 1.47
H 2.00 -1.46 -0.21
H 1.94 0.18 0.43
H 0.39 -0.99 -2.06
H -1.15 -0.16 -1.73
H 0.89 3.60 -0.12
H -0.37 0.24 1.99
H -1.82 0.10 1.00

Product (Å), at -79 kcal/mol:
C -0.64 -2.09 0.20
C -0.00 -0.72 0.05
C 1.47 -0.77 0.46
C -0.14 -0.27 -1.40
O 0.47 0.99 -1.66
C 0.22 2.02 -0.82
N 0.55 3.18 -1.17
O -0.51 2.64 1.33
C -0.37 1.72 0.56
C -0.76 0.31 0.89
H -0.60 -2.42 1.24
H -0.11 -2.83 -0.40
H -1.68 -2.08 -0.12
H 1.55 -1.10 1.49
H 2.02 -1.46 -0.18
H 1.95 0.21 0.38
H 0.36 -0.97 -2.07
H -1.20 -0.23 -1.68
H 0.33 3.81 -0.40
H -0.63 0.15 1.96
H -1.83 0.23 0.68

Changing bonds at start, saddle and product (Å; atoms numbered as listed): N7–O8 1.50, 1.89, 2.78


C[C@H]1C[C@](F)(Cl)[C@](N)(ON)C1 → C[C@@H]1CC(=N)[C@@](F)(Cl)C1.[NH3+][O-]

Reactant (Å):
C 0.84 0.10 2.43
C -0.32 -0.21 1.49
C -1.02 1.08 1.01
C -1.36 0.81 -0.44
F -1.54 1.95 -1.17
Cl -2.85 -0.15 -0.56
C -0.15 0.01 -0.95
N 0.94 0.94 -1.08
O -0.51 -0.63 -2.17
N 0.62 -1.39 -2.62
C 0.13 -0.95 0.20
H 1.60 0.68 1.90
H 0.50 0.69 3.28
H 1.30 -0.81 2.80
H -1.04 -0.82 2.02
H -0.33 1.92 1.02
H -1.91 1.34 1.58
H 0.72 1.63 -1.78
H 1.76 0.43 -1.37
H 0.75 -1.07 -3.58
H 0.26 -2.34 -2.69
H -0.46 -1.86 0.06
H 1.18 -1.23 0.23

Transition state (Å), 39 kcal/mol above it:
C 1.01 0.73 2.15
C -0.24 -0.04 1.72
C -1.33 0.89 1.15
C -1.16 0.90 -0.37
F -0.82 2.15 -0.83
Cl -2.68 0.47 -1.19
C 0.00 -0.08 -0.64
N 1.13 0.36 -1.17
O -0.62 -1.37 -1.97
N 0.49 -1.40 -2.77
C 0.03 -1.00 0.55
H 1.43 1.28 1.31
H 0.77 1.43 2.95
H 1.78 0.04 2.51
H -0.63 -0.59 2.58
H -1.24 1.92 1.52
H -2.32 0.52 1.40
H 0.96 1.25 -1.64
H 1.16 -0.62 -2.26
H 0.26 -1.14 -3.72
H 0.93 -2.32 -2.76
H -0.78 -1.73 0.47
H 0.98 -1.53 0.62

Product (Å), at +30 kcal/mol:
C 0.70 0.87 2.51
C -0.24 0.29 1.47
C -1.22 1.36 0.91
C -0.61 1.76 -0.41
F 0.46 2.61 -0.19
Cl -1.71 2.58 -1.52
C -0.04 0.45 -0.95
N -0.10 0.02 -2.14
O 0.13 -3.20 -0.81
N 0.30 -2.89 -2.15
C 0.51 -0.28 0.24
H 1.29 1.69 2.09
H 0.15 1.26 3.37
H 1.39 0.11 2.87
H -0.83 -0.50 1.93
H -1.35 2.22 1.56
H -2.20 0.92 0.70
H -0.56 0.70 -2.74
H 0.24 -1.88 -2.32
H -0.40 -3.36 -2.73
H 1.22 -3.21 -2.49
H 0.40 -1.36 0.10
H 1.58 -0.05 0.32

Changing bonds at start, saddle and product (Å; atoms numbered as listed): C7–O9 1.42, 1.96, 3.66; N8–H19 1.01, 1.47, 1.93; N10–H19 2.49, 1.14, 1.04